Partners for N#CCC=O: lowest computed barriers found (electronic energies, gas phase; relative to separate molecules; machine-learned potential, ±0.6 kcal/mol)

| partner | products | barrier (kcal/mol) | reaction energy (kcal/mol) |
|---|---|---|---|
| methylenetrimethylphosphorane | CP1(C)(C)CC(CC#N)O1 | -8 | -36 |
| methylborane | CBN=CCC=O | 6 | -39 |
| nitrone | CN1CN=C(CC=O)O1 | 13 | -25 |
| 1,3-butadiene | N#CCC1CC=CCO1 | 22 | -28 |
| hydrazine | N#CCC(O)NN | 22 | -21 |
| silane | N#CCCO[SiH3] | 34 | -44 |
| pyridine | O=CCC1=N[C@H]2C=C[C@@H]1C=N2 | 40 | 14 |
| phosphine | N#CCC(O)P | 40 | -15 |